[1,3] shift of a group: 10 computed examples (electronic energies, gas phase; closed-shell steps only)

(reaction energy; kJ/mol)
C=C=C(O)[SiH3]>>OC#CC[SiH3]  29 ± 1
CC(O)C=C=S>>CC(=S)/C=C/O  -47 ± 2
COB(C(C)N)N(C)CF>>C=[N+](C)[B-](F)(OC)C(C)N  -53 ± 3
C#CCOP(OC)OC>>C=C=COP(OC)OC  -8 ± 3
Cc1noccn(F)o1>>CC1=NOC(F)C=NO1  -203 ± 3
C[Si](C)(C)CC(N)(O)[N+](=O)[O-]>>C[Si](C)(C)CO/[N+]([O-])=C(\N)O  111 ± 3
C/C(F)=C1/SC1=O>>C/C(F)=C1\OC1=S  113 ± 2
NC(=C=O)N1CCO1>>NC1=NOCCC1=O  -220 ± 2
CC(=O)N(C)C#[NH+]>>C/[O+]=C(/C)N=C=N  -11 ± 2
C/C(F)=C(\F)C(C)P>>C/C=C(/F)C(C)(F)P  11 ± 2